Lowest calculated barriers found (gas phase, no zero-point energy; products apart; ±0.6 kcal/mol)

reaction, reaction energy, barrier (kcal/mol)
C=C=C(C)C(=O)SC=O -> C=C=C(C)C(O)=S.[C-]#[O+] | 5 | 27
C=C=C(C)C(=O)SC=O -> C=C(OC=S)C(C)=C=O | 8 | 28
C=C=C(C)C(=O)SC=O -> C=C1OC(SC=O)=C1C | 20 | 44
C=C=C(C)C(=O)SC=O -> C=C1C(=C)C(O)SC1=O | -18 | 46
C=C=C(C)C(=O)SC=O -> C#C/C(C)=C(\O)SC=O | 16 | 50